Calculated reactions and barriers (electronic energies, gas phase; reactants and products apart; machine-learned potential, ±3 kJ/mol)

N=CC[C:2](=N)[F:3].NN1[C@H]2[C@]1(P)[NH:1]2>>N=CC[C:2](=N)[N:1]1[C@H]2N(N)[C@]21P.[FH:3]
broken N1-H4, C2-F3; formed N1-C2, H4-F3
Ea = 130 kJ/mol   ΔE -41 kJ/mol

N=C(F)C[CH:3]=[NH:2].P[C@]12N[C@H]1N2[NH2:1]>>N=C(F)C[C@@H:3]([NH:1]N1[C@@H]2N[C@@]21P)[NH2:2]
broken N1-H4; formed N1-C3, H4-N2
Ea = 195 kJ/mol   ΔE -111 kJ/mol

* * *

C[C:2](=[S:3])[C:4](S)=[NH:5].O=C1OC[PH:1]1>>C[C@H:2]1[S:3][C@:4]1(S)[NH:5][P:1]1COC1=O
broken P1-H6; formed P1-N5, H6-C2, S3-C4
Ea = 113 kJ/mol   ΔE -83 kJ/mol

CC(=S)C(S)=[NH:3].O=[C:1]1PC[O:2]1>>CC(=S)/C(S)=[N:3]\[C:1](=O)PC[OH:2]
broken C1-O2, N3-H4; formed C1-N3, O2-H4
Ea = 180 kJ/mol   ΔE -33 kJ/mol

C[C:2](C(=N)S)=[S:3].O=C1OC[PH:1]1>>C[C:2](C(=N)S)([P:1]1COC1=O)[SH:3]
broken P1-H4; formed P1-C2, H4-S3
Ea = 180 kJ/mol   ΔE -101 kJ/mol

C[C:2](=[S:3])[C:4](=N)[SH:5].O=C1OC[PH:1]1>>C[CH:2]([P:1]1COC1=O)[SH:3].N=[C:4]=[S:5]
broken P1-H6, C2-C4, S5-H7; formed P1-C2, H6-C2, S3-H7
Ea = 268 kJ/mol   ΔE -74 kJ/mol